CC(N)=O with 21 partners: lowest computed barriers found (gas phase, electronic energies; reactants and products apart; closed-shell steps only; ±0.5 kcal/mol)

| partner | products | barrier (kcal/mol) | reaction energy (kcal/mol) |
|---|---|---|---|
| nitric acid | CC(=N)O.O=[N+]([O-])O | -6.3 | 10.6 |
| hydrogen bromide | CC(N)(O)Br | 8.6 | 2.0 |
| formic acid | CC(N)(O)OC=O | 9.0 | 2.3 |
| hydrazoic acid | CC(=N)O.[N-]=[N+]=N | 11.5 | 10.6 |
| formonitrile oxide | CC(=O)N/C=N\O | 23.0 | -26.7 |
| imidazole | CC(=N)O.c1c[nH]cn1 | 23.3 | 10.6 |
| hydrogen fluoride | CC(N)(O)F | 25.8 | 1.2 |
| methanethiol | CSC(C)(N)O | 32.9 | 2.6 |
| N,N-dimethylvinylamine | CC(=N)OC(C)N(C)C | 32.9 | -5.6 |
| methyl azide | CN1N=NOC1(C)N | 34.0 | 14.4 |
| cyclopentadiene | CC(N)(O)C1C=CC=C1 | 34.3 | 1.8 |
| hydrazine | CC(N)(O)NN | 35.3 | -0.5 |
| methyl vinyl ether | COC(C)OC(C)=N | 35.5 | -8.3 |
| methanol | COC(C)(N)O | 35.5 | 0.7 |
| silane | CC(N)O[SiH3] | 35.9 | -24.7 |
| water | CC(N)(O)O | 40.2 | 3.2 |
| 1,3-butadiene | CC1(N)CC=CCO1 | 41.1 | -8.6 |
| ammonia | CC(N)(N)O | 43.4 | 3.2 |
| pyrrole | CC(N)(O)n1cccc1 | 44.5 | 2.8 |
| phosphine | CC(N)(O)P | 50.4 | 4.4 |
| trimethylphosphine | CP(C)CC(C)(N)O | 72.1 | 2.1 |